Isomers, calculated energies in kJ/mol (gas phase, electronic energies; best shapes found)

| isomer | energy |
|---|---|
| C[C@H]1CPC[C@H]1Br | 0 |
| CC(Br)C1CPC1 | 60 ± 2 |
| BrCCC1CPC1 | 73 ± 2 |
| C[C@H](Br)[C@H](C)C=P | 83 ± 2 |

---

| isomer | energy |
|---|---|
| C/C=C\C#C/N=C\C | 0 |
| C=CC=C=C=NCC | 32 ± 2 |
| CCN1C#CC=CC1 | 166 ± 3 |

---

| isomer | energy |
|---|---|
| CC(=O)C(C)CF | 0 |
| CC(C)(O)/C=C\F | 61 ± 2 |
| CC1(C)OC1CF | 98 ± 2 |
| CC1(C)[C@@H](F)[C@H]1O | 110 ± 2 |

---

| isomer | energy |
|---|---|
| C=N/C(C)=C\N=C\C | 0 |
| C=NC(=C)/C=N/CC | 21 ± 2 |
| CC/N=C/C1=NCC1 | 23 ± 2 |
| C=N/C(C)=C/N1CC1 | 89 ± 2 |
| C=C1C(/N=C/C)N1C | 111 ± 2 |

---

| isomer | energy |
|---|---|
| C=NCN/C=N/C | 0 |
| C=N/C=N\CNC | 39 ± 2 |
| CN1C=NCN1C | 47 ± 2 |
| CN1[C]NCN1C | 134 ± 2 |

---

| isomer | energy |
|---|---|
| C=C(N)C(=O)C(C)(C)C | 0 |
| CC(=N)C1(O)CC1(C)C | 66 ± 3 |
| C=C(N)C1(O)CC1(C)C | 78 ± 3 |

---

| isomer | energy |
|---|---|
| C=N/C(=C/F)C/C(S)=N/C | 0 |
| C=N/C(=C/F)CS/C=N/C | 14 ± 3 |
| C=N/C(=C/F)CC(S)N=C | 31 ± 3 |
| C=N/C(=C/F)CC1SN1C | 76 ± 3 |
| CN1S[C@H]1CC1=NC[C@@H]1F | 83 ± 3 |
| C=NC([S-])CC(CF)=[N+]=C | 209 ± 9 |

---

| isomer | energy |
|---|---|
| OCC1CCNCO1 | 0 |
| C[C@H]1NCO[C@H]1CO | 12 ± 2 |
| C=NCCC(O)CO | 46 ± 2 |
| O/C=C/CCNCO | 55 ± 2 |
| O/C=C\CCNCO | 57 ± 2 |
| C=CC(CO)OCN | 66 ± 2 |
| C=NCOC(C)CO | 73 ± 2 |

---

| isomer | energy |
|---|---|
| CCN1CNCN=C1C | 0 |
| C=NCN(CC)C(C)=N | 47 ± 3 |
| C=C1NCNCN1CC | 50 ± 3 |
| C=NCN/C(C)=N/CC | 54 ± 3 |
| C=NCN(CC)C(=C)N | 99 ± 3 |
| C=NCNC(=C)NCC | 101 ± 3 |

---

| isomer | energy |
|---|---|
| C/C=C(/C)PF | 0 |
| C/C(F)=C(/C)P | 71 ± 2 |
| C[C@H]1P[C@@]1(C)F | 84 ± 2 |
| C=CC(C)(F)P | 100 ± 2 |